Easiest calculated reactions found for C#CC#CC, by partner (gas phase, electronic energies; relative to separate molecules; closed-shell steps only; machine-learned potential)

silane: C=C=C=C(C)[SiH3], barrier 185 ± 2 kJ/mol, ΔE -136 ± 2 kJ/mol
trimethylphosphine: C=C(C#CC)CP(C)C, barrier 349 ± 9 kJ/mol, ΔE -146 ± 3 kJ/mol
pyrrole: CC1=C=C=C[C@@H]2NC=C[C@H]12, barrier 167 ± 3 kJ/mol, ΔE 77 ± 3 kJ/mol
hydrogen bromide: C=C=C=C(C)Br, barrier 136 ± 2 kJ/mol, ΔE -84 ± 2 kJ/mol
acetic acid: C=C(C#CC)OC(C)=O, barrier 143 ± 2 kJ/mol, ΔE -93 ± 2 kJ/mol
hydroxyborane: C#C/C=C(\C)BO, barrier 83 ± 2 kJ/mol, ΔE -195 ± 2 kJ/mol
furan: CC=C=C=Cc1ccoc1, barrier 252 ± 2 kJ/mol, ΔE -124 ± 2 kJ/mol
hydrogen sulfide: C=C=C=C(C)S, barrier 189 ± 2 kJ/mol, ΔE -97 ± 2 kJ/mol
methylamine: C[C-]=C=C=C[NH2+]C, barrier 116 ± 2 kJ/mol, ΔE 108 ± 2 kJ/mol
ozone: CC#CC1=COOO1, barrier 39 ± 1 kJ/mol, ΔE -247 ± 1 kJ/mol